Computed reactions and their energies (gas phase, electronic energies; reactants and products apart; closed-shell steps only; machine-learned potential, ±0.6 kcal/mol)

{
 "reactant": "COCCC(C)(CN)NN",
 "reactions_kcal_mol": [
  {
   "product": "CN.COCC/C(C)=N\\N",
   "reaction_energy": 10,
   "type": "loss of methylamine"
  },
  {
   "product": "C/C(CN)=N/N.CCOC",
   "reaction_energy": 9
  },
  {
   "product": "C=N.COCCC(C)NN",
   "reaction_energy": 25
  }
 ]
}

* * *

{
 "reactant": "C=N[C@@H](C(=C)C)[C@@H](C)O",
 "reactions_kcal_mol": [
  {
   "product": "C=C1CCN[C@@H]1[C@@H](C)O",
   "reaction_energy": -12
  },
  {
   "product": "C[C@@H]1CCN=C1[C@@H](C)O",
   "reaction_energy": -24
  },
  {
   "product": "C=N[C@H]1[C@@H](C)CO[C@@H]1C",
   "reaction_energy": -7
  },
  {
   "product": "C[C@@H]1CC=N[C@@H]1[C@@H](C)O",
   "reaction_energy": -20
  }
 ]
}

* * *

{
 "reactant": "C=COC(=O)C(Cl)CC",
 "reactions_kcal_mol": [
  {
   "product": "C=COC(=O)/C=C/C.Cl",
   "reaction_energy": 12,
   "type": "loss of hydrogen chloride"
  },
  {
   "product": "C#C.CCC(Cl)C(=O)O",
   "reaction_energy": 29,
   "type": "loss of acetylene"
  },
  {
   "product": "CC=O.CCC(Cl)=C=O",
   "reaction_energy": 32,
   "type": "loss of acetaldehyde"
  },
  {
   "product": "C=CO.CCC(Cl)=C=O",
   "reaction_energy": 41
  },
  {
   "product": "C=C=O.CCC(Cl)[C]O",
   "reaction_energy": 71,
   "type": "loss of ketene"
  }
 ]
}

* * *

{
 "reactant": "N=C=C1CC1Cl.O=C(Cl)C1=NS1",
 "reactions_kcal_mol": [
  {
   "product": "N#C[C@@]1([C@](O)(Cl)C2=NS2)C[C@H]1Cl",
   "reaction_energy": -47,
   "type": "addition"
  },
  {
   "product": "N#C[C@@]1(O[C@@H](Cl)C2=NS2)C[C@@H]1Cl",
   "reaction_energy": -31,
   "type": "addition"
  }
 ]
}

* * *

{
 "reactant": "CO/N=C(\\C)OC",
 "reactions_kcal_mol": [
  {
   "product": "CON(C)C(C)=O",
   "reaction_energy": -12,
   "type": "[1,3] shift of a group"
  },
  {
   "product": "CONC1(C)CO1",
   "reaction_energy": 20
  }
 ]
}

* * *

{
 "reactant": "O=CC(=O)N1CC1",
 "reactions_kcal_mol": [
  {
   "product": "O=CC1=NCCO1",
   "reaction_energy": -17,
   "type": "[1,3] shift of a group"
  },
  {
   "product": "C=C/N=C(\\O)C=O",
   "reaction_energy": -8
  },
  {
   "product": "C=C.O=C=NC=O",
   "reaction_energy": -12,
   "type": "loss of ethylene"
  }
 ]
}